Computed activation energies (electronic energies, gas phase; from a machine-learned potential, ±0.6 kcal/mol)

product, barrier (kcal/mol)

**N=C=C1C=CCC1S**
N#CC1=CCC=C1.S	39.8  (loss of hydrogen sulfide)
N=C1SC2CCC=C12	45.0
N=C=C/C=C\CC=S	49.0
S[C@@H]1CC=C[C@]12C=N2	60.7
C/C=C\C(=C=N)C=S	77.3

**N=C1OCC1(N)F**
F.N=C1COC1=N	52.5  (loss of hydrogen fluoride)
C=C(N)F.N=C=O	59.4  (retro-[2+2] cycloaddition)
N[C@@]12CO[C@]1(F)N2	62.6
N#CC(N)(F)CO	70.0